Computed reactions, easiest found (electronic energies, gas phase; reactants and products apart; ±2 kJ/mol)

Reactant: C[Si](C)(C)CS.[SiH4]
Product: C[Si](C)(C)CS[SiH3].[H][H]
Barrier: 203 kJ/mol
Reaction energy: -40 kJ/mol

Reactant: C[Si](C)(C)CS.[SiH4]
Product: C[Si](C)(C)C([SiH3])S.[H][H]
Barrier: 310 kJ/mol
Reaction energy: 11 kJ/mol

Reactant: C[Si](C)(C)CS.[SiH4]
Product: C[Si](C)(C[SiH3])CS.[H][H]
Barrier: 322 kJ/mol
Reaction energy: 12 kJ/mol

Reactant: C[Si](C)(C)CS.[SiH4]
Product: C[SiH](C)C.[SiH3]CS
Barrier: 342 kJ/mol
Reaction energy: 9 kJ/mol